Calculated reactions (gas phase, no zero-point energy; reactants and products apart; closed-shell steps only; from a machine-learned potential)

Cl[C:2]1([NH2:1])C[N:3]1[CH2:4][F:5]>>Cl[C:2](C[N:3]=[CH2:4])=[NH:1].[FH:5]
broken N1–H6, C2–N3, C4–F5; formed F5–H6
Ea = 118 ± 2 kJ/mol, ΔE = -24 ± 2 kJ/mol

FCN1C[C:2]1([NH2:1])[Cl:3]>>FCN1C[C:2]1=[NH:1].[ClH:3]
broken N1–H4, C2–Cl3; formed Cl3–H4
Ea = 120 ± 2 kJ/mol, ΔE = 85 ± 2 kJ/mol

FC[N:3]1C[C:2]1(Cl)[NH2:1]>>FC[NH:3]C[C:2](Cl)=[NH:1]
broken N1–H4, C2–N3; formed N3–H4
Ea = 162 ± 2 kJ/mol, ΔE = -93 ± 2 kJ/mol

NC1(Cl)[CH2:1][N:2]1[CH2:3][F:4]>>NC(Cl)([CH2:1][F:4])[N:2]=[CH2:3]
broken C1–N2, C3–F4; formed C1–F4
Ea = 273 ± 2 kJ/mol, ΔE = -56 ± 2 kJ/mol

CCC(F)(CNC)[N:1](C)[OH:2]>>CCC(F)(CNC)[NH+:1](C)[O-:2]
broken O2–H3; formed N1–H3
Ea = 142 ± 3 kJ/mol, ΔE = 58 ± 3 kJ/mol

CCC(F)(CNC)[N:1]([CH3:2])[OH:3]>>CCC(F)(CNC)[N:1]=[CH2:2].[OH2:3]
broken N1–O3, C2–H4; formed O3–H4
Ea = 250 ± 3 kJ/mol, ΔE = -101 ± 3 kJ/mol

C#C[C@:1]1(Br)[C@:2]2(O)[CH2:3][Si@:4]12C>>C#C/[C:1](Br)=[Si:4](/C)[C:2](O)=[CH2:3]
broken C1–C2, C3–Si4
Ea = 198 ± 3 kJ/mol, ΔE = -6 ± 3 kJ/mol

CC[C@@H:2]1C(=[CH2:1])[C@@:3]1([SiH3])[CH2:4]C>>CC/[CH:2]=C([CH3:1])/[C:3]([SiH3])=[CH:4]/C
broken C2–C3, C4–H5; formed C1–H5
Ea = 247 ± 9 kJ/mol, ΔE = -71 ± 3 kJ/mol

CC[C@:4]1([SiH3])C(=[CH2:1])[C@H:2]1[CH2:3]C>>CC/[C:4]([SiH3])=C([CH3:1])\[CH:2]=[CH:3]\C
broken C2–C4, C3–H5; formed C1–H5
Ea = 308 ± 3 kJ/mol, ΔE = -82 ± 3 kJ/mol

CC[C@:4]1([SiH3])C(=[CH2:1])[C@H:2]1[CH2:3]C>>CC/[C:4]([SiH3])=C([CH3:1])\[CH:2]=[CH:3]/C
broken C2–C4, C3–H5; formed C1–H5
Ea = 315 ± 3 kJ/mol, ΔE = -70 ± 3 kJ/mol

C#CC([C:1]#[C:2]CC)[CH:3]=C=[CH2:4]>>C#C[C@H]1[C:1](=[CH:2]CC)[C@@H:3]1C#[CH:4]
broken C4–H5; formed C1–C3, C2–H5
Ea = 224 ± 2 kJ/mol, ΔE = 9 ± 2 kJ/mol

C#C[CH:1](C#CCC)C=[C:2]=[CH2:3]>>C#C[C:1]1(C#CCC)C=[C:2]1[CH3:3]
broken C1–H4; formed C1–C2, C3–H4
Ea = 288 ± 9 kJ/mol, ΔE = 42 ± 2 kJ/mol

O=C[C@@H]1O[C@H:1]2[NH:2][C@@H:3]1[C@@H:4]2F>>O=CC(O/[CH:1]=[CH:4]\F)[CH:3]=[NH:2]
broken C1–N2, C3–C4
Ea = 196 ± 9 kJ/mol, ΔE = -1 ± 3 kJ/mol

O=C[C@H]1[C@@H]2N[C@H:2]([O:1]1)[C@H:3]2F>>O=C[C@@H]([C@@H]1N[CH:2]=[C:3]1F)[OH:1]
broken O1–C2, C3–H4; formed O1–H4
Ea = 205 ± 3 kJ/mol, ΔE = 14 ± 3 kJ/mol

O=C[C@@H]1[O:1][C@H]2[NH:2][C@@H:3]1[C@@H:4]2[F:5]>>O=C[C@@H]1[O+:1]2[C@@H]([N:2]=[CH:3]1)[CH-:4]2.[FH:5]
broken N2–H6, C3–C4, C4–F5; formed O1–C4, F5–H6
Ea = 293 ± 3 kJ/mol, ΔE = 268 ± 3 kJ/mol

O=C[C@@H]1O[C@@H:1]2[C@@H](F)[C@H:3]1[NH:2]2>>O=C[C@@H]1O[C:1](=[NH:2])[C@@H](F)[CH2:3]1
broken C1–H4, N2–C3, N2–H5; formed N2–H4, C3–H5
Ea = 337 ± 9 kJ/mol, ΔE = -150 ± 3 kJ/mol

C[C:3]1=[N:4]C1CS.O=[C:1]=C/C=[CH:2]\Cl>>C[C@@:3]12[C@@H](CS)[N:4]1[C:1](=O)C=C[C@H:2]2Cl
formed C1–N4, C2–C3
Ea = 82 ± 4 kJ/mol, ΔE = -212 ± 4 kJ/mol

C[C:3]1=[N:4]C1CS.O=[C:1]=C/C=[CH:2]\Cl>>C[C@:3]12[C@@H](CS)[N:4]1[C@H:2](Cl)C=C[C:1]2=O
formed C1–C3, C2–N4
Ea = 138 ± 4 kJ/mol, ΔE = -187 ± 4 kJ/mol

C(#[CH:1])[O:2][CH:3]1[CH2:4][O:5]1>>C(=[CH:1][CH2:4][CH:3]=[O:5])=[O:2]
broken O2–C3, C4–O5; formed C1–C4
Ea = 162 ± 1 kJ/mol, ΔE = -258 ± 1 kJ/mol

C(O[CH:2]1C[O:3]1)#[CH:1]>>[C-]1=[CH:1][O:3]C[CH:2]=[O+]1
broken C2–O3; formed C1–O3
Ea = 197 ± 1 kJ/mol, ΔE = 108 ± 1 kJ/mol

C(#[CH:1])[O:2][CH:3]1[CH2:4][O:5]1>>C(=[CH:1][O:5][CH:3]=[CH2:4])=[O:2]
broken O2–C3, C4–O5; formed C1–O5
Ea = 222 ± 1 kJ/mol, ΔE = -138 ± 1 kJ/mol

C#C[O:1][CH:2]1[CH2:3][O:4]1>>C#C[O:1][CH2:3][CH:2]=[O:4]
broken O1–C2, C3–O4; formed O1–C3
Ea = 231 ± 2 kJ/mol, ΔE = -72 ± 1 kJ/mol

C#CO[CH:1]1[CH2:2][O:3]1>>C#CO[C:1]([CH3:2])=[O:3]
broken C1–H4, C2–O3; formed C2–H4
Ea = 249 ± 8 kJ/mol, ΔE = -172 ± 1 kJ/mol